Easiest reactions found, calculated (electronic energies, gas phase; reactants and products apart)

From C=C(Br)/C(NC)=C(\C)N
→ CNC1=C(Br)CC1(C)N: activation energy 144 ± 3 kJ/mol; ΔE 21 ± 3 kJ/mol
→ C=C(N)/C(NC)=C(\C)Br: activation energy 162 ± 3 kJ/mol; ΔE 0 ± 3 kJ/mol
→ CN/C(C(C)=N)=C(/C)Br: activation energy 273 ± 3 kJ/mol; ΔE -18 ± 3 kJ/mol

From C=CCc1ccco1.[CH2-][S+](C)C
→ C[S+](C)CC[CH-]Cc1ccco1: activation energy 128 ± 4 kJ/mol; ΔE 82 ± 4 kJ/mol
→ C=CCC1OC=CC1C[S+]([CH2-])C: activation energy 196 ± 4 kJ/mol; ΔE -28 ± 4 kJ/mol
→ C=CCC1C=CC(C[S+]([CH2-])C)O1: activation energy 261 ± 4 kJ/mol; ΔE -13 ± 4 kJ/mol

From CCC1=C(NC)[BH-](C)[S+]=C1
→ CCC1=CSB(C)C1NC: activation energy 45 ± 3 kJ/mol; ΔE 2 ± 3 kJ/mol

From C/C(=C(\F)Br)C(C)(S)Cl
→ CC(=S)/C(C)=C(/F)Br.Cl: activation energy 149 ± 3 kJ/mol; ΔE 35 ± 3 kJ/mol

From CCOC(O)(Br)/C(O)=C(/C)O
→ C/C(O)=C(\O)C(=O)Br.CCO: activation energy 192 ± 3 kJ/mol; ΔE 1 ± 3 kJ/mol
→ CCO[C@](O)(Br)[C@@H](O)C(C)=O: activation energy 247 ± 3 kJ/mol; ΔE -55 ± 3 kJ/mol
→ C=C=C(O)C(O)(Br)OCC.O: activation energy 373 ± 3 kJ/mol; ΔE 147 ± 3 kJ/mol

From OPC/C(Cl)=C1\BCCC1
→ C=C(Cl)C1BCCC1.O=P: activation energy 141 ± 3 kJ/mol; ΔE 142 ± 3 kJ/mol
→ B/C(CC=C)=C(/Cl)CPO: activation energy 184 ± 3 kJ/mol; ΔE 115 ± 3 kJ/mol
→ OPCC#CCCCBCl: activation energy 219 ± 3 kJ/mol; ΔE 16 ± 3 kJ/mol

From CS/C=C1\CN(CBr)CN1O
→ CSC(O)C1=NCN(CBr)C1: activation energy 188 ± 9 kJ/mol; ΔE -176 ± 3 kJ/mol
→ C=C(CSC)N(O)C/N=C/Br: activation energy 264 ± 3 kJ/mol; ΔE 58 ± 3 kJ/mol
→ C/[S+]=C/C1CN(CBr)CN1[O-]: activation energy 322 ± 9 kJ/mol; ΔE 158 ± 9 kJ/mol
→ CS/C=C\CN(/C=N\O)CBr: activation energy 341 ± 9 kJ/mol; ΔE 8 ± 3 kJ/mol
→ C=[N+](CBr)C/C(=C\SC)N[O-]: activation energy 430 ± 4 kJ/mol; ΔE 205 ± 9 kJ/mol

From CCC(O)(CCOC)OC
→ CCC(=O)CCOC.CO: activation energy 193 ± 2 kJ/mol; ΔE 42 ± 2 kJ/mol
→ CC/C(=C/COC)OC.O: activation energy 277 ± 2 kJ/mol; ΔE 91 ± 2 kJ/mol
→ C/C=C(\O)CCOC.CO: activation energy 283 ± 2 kJ/mol; ΔE 89 ± 2 kJ/mol
→ C/C=C(\CCOC)OC.O: activation energy 287 ± 2 kJ/mol; ΔE 80 ± 2 kJ/mol
→ CCC(=O)OC.CCOC: activation energy 339 ± 2 kJ/mol; ΔE -14 ± 2 kJ/mol
→ CC.COCCC(=O)OC: activation energy 350 ± 2 kJ/mol; ΔE -12 ± 2 kJ/mol